Computed reactions, easiest found (electronic energies, gas phase; products apart; closed-shell steps only; machine-learned potential)

**COc1ccc(C/C(C=O)=N\O)cc1**

| product | barrier (kJ/mol) | reaction energy (kJ/mol) | kind |
|---|---|---|---|
| COc1ccc(CC2=[N+]([O-])C2O)cc1 | 351 ± 4 | 213 ± 4 |  |

---

**C/C=N/O**

| product | barrier (kJ/mol) | reaction energy (kJ/mol) | kind |
|---|---|---|---|
| C/C=[NH+]/[O-] | 239 ± 1 | 52 ± 1 | [1,2] hydrogen shift |
| CC#N.O | 256 ± 1 | -137 ± 1 | loss of water |
| C=CNO | 295 ± 1 | 61 ± 1 | [1,3] hydrogen shift |
| CCN=O | 323 ± 1 | 66 ± 1 | [1,3] hydrogen shift |

---

**O/N=C\CC1CCC1**

| product | barrier (kJ/mol) | reaction energy (kJ/mol) | kind |
|---|---|---|---|
| C1=CCC1.C=CNO | 295 ± 3 | 175 ± 2 |  |
| C1CCC1.C=CN=O | 341 ± 2 | 166 ± 2 |  |

---

**CP(C)/C(CC(C)(C)C)=N/O**

| product | barrier (kJ/mol) | reaction energy (kJ/mol) | kind |
|---|---|---|---|
| CC(C)(C)C.CP(C)#CN=O | 309 ± 3 | 98 ± 3 |  |
| C=C(N=O)P(C)C.CC(C)C | 326 ± 9 | 175 ± 3 |  |